Lowest calculated barriers found (gas phase, no zero-point energy; products apart; machine-learned potential)

C=C1C(=O)CC1(OC)SF

| product | reaction energy (kcal/mol) | barrier (kcal/mol) | kind |
|---|---|---|---|
| C=O.CC1=C(SF)CC1=O | 4.9 ± 0.7 | 46.8 ± 0.7 | loss of formaldehyde |
| C=C(C(=O)CF)C(=S)OC | -27.7 ± 0.7 | 53.3 ± 2.1 |  |
| C=C1C(=O)C=C1SF.CO | 17.4 ± 0.7 | 61.5 ± 0.7 | loss of methanol |
| C=C(F)C(=O)CC(=S)OC | -31.1 ± 0.7 | 66.5 ± 2.1 |  |
| C=CC(C=C=O)(OC)SF | 6.1 ± 0.7 | 80.1 ± 0.8 |  |
| OC1=C2CCOC2(SF)C1 | 4.5 ± 0.7 | 87.3 ± 0.8 |  |